Calculated relative energies of isomers, eV (gas phase, no zero-point energy; best shapes found)

isomer,energy
[O-]/C(=C\C1CC1)Cc1ccccc1,0.00
O/C(=C\C1CC1)[CH-]c1ccccc1,0.70 ± 0.02
C1=C(Cc2ccccc2)OCC[CH-]1,0.99 ± 0.09
O/C(=C\[C-]1CC1)Cc1ccccc1,1.70 ± 0.02
[CH2-]C1C=C(Cc2ccccc2)OC1,1.75 ± 0.03

isomer,energy
CC1=CCC(O)S1,0.00
CC(=S)CCC=O,0.36 ± 0.02
C/C(S)=C/CC=O,0.50 ± 0.02
C=CC(C)(S)C=O,0.64 ± 0.02
C/C(S)=C/C=C/O,0.71 ± 0.02
CC(=S)[C@@H]1C[C@@H]1O,1.00 ± 0.02

isomer,energy
C/C=[NH+]\[B-]1(N=S)CO1,0.00
CC1NOCN2SB12,1.31 ± 0.09
CC1NOCB2SN21,1.36 ± 0.09
CC1NOCB1N=S,1.74 ± 0.09

isomer,energy
CC#CC1=CB1,0.00
BC#CC#CC,0.27 ± 0.02
BC=C=C=C=C,0.87 ± 0.02

isomer,energy
BC1=C(F)CCC1,0.00
BC1C=C(F)CC1,0.32 ± 0.02
BC(=C)/C(F)=C\C,0.80 ± 0.02
B[C@@]12CC[C@H]1[C@H]2F,1.33 ± 0.02

isomer,energy
CBC(C)(C)C1=C(C)PC1,0.00
CBC(C)(C)C1=CPC1C,0.10 ± 0.03
CB/C(C)=C(/C=P)C(C)C,0.18 ± 0.03
CBC(C)(C)/C(C=P)=C\C,0.37 ± 0.03

isomer,energy
C/C=C(\CS)CSPS,0.00
C[C@@H](PS)[C@@]1(CS)CS1,0.34 ± 0.03
CS[C@]1([C@@H](C)PS)CS1,0.42 ± 0.03
CC(PS)/C(=C/S)CS,0.44 ± 0.03
CC(PS)/C(=C\S)CS,0.47 ± 0.03
CC(PS)=C(CS)CS,0.47 ± 0.03

isomer,energy
C/C([O-])=C\C#N,0.00
C/C([O-])=C/C#N,0.09 ± 0.02
C=C([O-])CC#N,0.72 ± 0.02
N#CC/C=C\[O-],0.81 ± 0.02
N=C1C=C([O-])C1,1.09 ± 0.02
C=C(O)[CH-]C#N,1.22 ± 0.02
[C-]#[N+]CC(=C)[O-],1.73 ± 0.02
[CH-]=C(O)CC#N,2.58 ± 0.02
O=C1C[C-]=NC1,2.63 ± 0.02
C=C([CH2-])OC#N,2.70 ± 0.02

isomer,energy
C/C([O-])=C\C(C)(C)C,0.00
[CH2-]/C(O)=C\C(C)(C)C,1.10 ± 0.01
C/C(O)=[C-]\C(C)(C)C,1.60 ± 0.02

isomer,energy
C=CC1=C(C(C)(C)Br)CS1,0.00
C=CC(=S)C(=C)C(C)(C)Br,0.24 ± 0.03
C=C=C(S)C(=C)C(C)(C)Br,0.91 ± 0.03